Calculated start, saddle point and product (gas phase, electronic energies; from a machine-learned potential, ±1.2 kJ/mol)

CC1=COCC1=O → C/C(C=O)=C1/CO1 ([1,5] shift of a group)

Reactant (Å):
C -0.670 -1.042 1.478
C -0.145 -0.357 0.267
C 0.308 -0.885 -0.883
O 0.732 -0.011 -1.826
C 0.556 1.301 -1.274
C -0.025 1.091 0.117
O -0.314 1.967 0.903
H -0.665 -2.122 1.354
H -0.072 -0.789 2.351
H -1.691 -0.720 1.686
H 0.386 -1.921 -1.172
H 1.522 1.800 -1.230
H -0.124 1.866 -1.908

Transition state (Å), 223 kJ/mol above it:
C -0.640 -1.202 1.401
C -0.158 -0.383 0.247
C 0.115 -0.914 -1.060
O 0.518 -0.234 -2.021
C 0.554 1.692 -0.902
C 0.098 0.949 0.216
O 0.105 2.039 0.896
H -0.806 -2.231 1.086
H 0.085 -1.216 2.215
H -1.578 -0.820 1.800
H -0.045 -1.990 -1.213
H -0.158 2.227 -1.510
H 1.607 1.901 -1.005

Product (Å), at 166 kJ/mol:
C -0.602 -1.136 1.318
C -0.121 -0.464 0.064
C 0.091 -1.240 -1.167
O 0.481 -0.793 -2.225
C 0.532 2.064 -0.601
C 0.134 0.841 0.010
O 0.095 1.908 0.821
H -0.817 -2.185 1.117
H 0.144 -1.093 2.109
H -1.514 -0.674 1.694
H -0.141 -2.315 -1.068
H -0.168 2.613 -1.213
H 1.582 2.293 -0.710

Changing bonds at start, saddle and product (Å; atoms numbered as listed): O4–C5 1.43, 2.23, 3.29; C5–O7 2.44, 1.89, 1.50